[1,3] shift of a group, calculated (gas phase, electronic energies; closed-shell steps only; machine-learned potential)

barrier, reaction energy in kcal/mol
C=CC(OC#N)SC → C=CC(N=C=O)SC: 26 ± 1, -26 ± 1
C=CC(OC#N)OC(F)(F)F → C=CC(N=C=O)OC(F)(F)F: 39 ± 1, -25 ± 1
CC(O)(S)C#CF → CC(O)=C=C(F)S: 43 ± 1, -20 ± 1
ClC=C=C1CN1 → C#CC1(Cl)CN1: 48 ± 1, -8 ± 1
C=NC1(Br)CCO1 → BrC1=NCOCC1: 59 ± 1, -22 ± 1
C=C[C@H]1[C@@H](C)SBN1C → CC1C=CCN(C)BS1: 84 ± 2, 5 ± 1